Calculated reactions, lowest barriers found (gas phase, no zero-point energy; reactants and products apart; machine-learned potential, ±0.7 kcal/mol)

product, reaction energy, barrier (kcal/mol)

**CN(C)/C=C/S(C)(=O)=O.P**
CN(C)C(P)CS(C)(=O)=O	-15.1	41.8  (addition)
CN(C)CC(P)S(C)(=O)=O	-16.8	56.2  (addition)
CN(C)/C=C/S(C)(=O)(O)P	53.7	58.5  (addition)
CN(C)/C=C/S(C)=O.O=[PH3]	2.6	73.5  (substitution at oxygen)